Calculated reaction energies (gas phase, electronic energies; relative to separate molecules; products apart, ions in contact; closed-shell steps only; machine-learned potential)

reactant: NC1C(N[SiH3])=C=CCN1N
product: NC1/C(=N\[SiH3])C=CCN1N
reaction energy: -37.2 ± 0.7 kcal/mol

reactant: NC1C(N[SiH3])=C=CCN1N
product: C#C/C(=C/N)N[SiH3].C=NN
reaction energy: 9.1 ± 0.7 kcal/mol

reactant: NC1C(N[SiH3])=C=CCN1N
product: N.N=C1C([SiH3])=CCN=C1N
reaction energy: -54.6 ± 0.7 kcal/mol

reactant: C=C(Cl)C(=S)S.S[C]C1=CC1
product: CC(Cl)(C(=S)S)C(=S)C1=CC1
reaction energy: -71.2 ± 0.8 kcal/mol

reactant: CC(Cl)(C=O)O/C=C\CBr
product: C=C(Cl)C=O.O=CCCBr
reaction energy: 9.6 ± 0.7 kcal/mol

reactant: CC(Cl)(C=O)O/C=C\CBr
product: CC(Cl)=C=O.O=CCCBr
reaction energy: 15.6 ± 0.7 kcal/mol

reactant: C=NCC1=C(O)C(BO)C=C1
product: C=NCC1=CC(BO)C=C1O
reaction energy: 5.9 ± 0.8 kcal/mol

reactant: C=NCC1=C(O)C(BO)C=C1
product: OBC1C=CC2=C1OCNC2
reaction energy: -5.4 ± 0.8 kcal/mol

reactant: C=NCC1=C(O)C(BO)C=C1
product: C=NCC1=CC[C@@H]2B(O)[C@]12O
reaction energy: 30.9 ± 0.8 kcal/mol

reactant: C=CCC1CP1.NN1PC1F
product: C[C@@H](C[C@@H]1CP1)P1[C@@H](F)N1N
reaction energy: -29.1 ± 0.8 kcal/mol

reactant: C=CCC1CP1.NN1PC1F
product: NN1[C@@H](F)P1CCC[C@H]1CP1
reaction energy: -26.9 ± 0.8 kcal/mol

reactant: C=CCC1CP1.NN1PC1F
product: C[C@@H](C[C@H]1CP1)NN1P[C@H]1F
reaction energy: -24.0 ± 0.8 kcal/mol

reactant: OC1=CC(=S)CC1
product: C=C(O)/C=C1\CS1
reaction energy: 33.2 ± 0.5 kcal/mol

reactant: OC1=CC(=S)CC1
product: OC1=C=C(S)CC1
reaction energy: 50.1 ± 0.5 kcal/mol

reactant: OC1=CC(=S)CC1
product: O=C1CCC(=S)C1
reaction energy: 1.5 ± 0.5 kcal/mol

reactant: OC1=CC(=S)CC1
product: O=C1C=C(S)CC1
reaction energy: -4.2 ± 0.5 kcal/mol

reactant: OC1=CC(=S)CC1
product: OC1=CCC(S)=C1
reaction energy: 11.2 ± 0.5 kcal/mol

reactant: OC1=CC(=S)CC1
product: O[C@@H]1[C@@H]2CC(=S)[C@H]12
reaction energy: 42.5 ± 0.5 kcal/mol

reactant: OC1=CC(=S)CC1
product: CCC(=S)C=C=O
reaction energy: 14.1 ± 0.5 kcal/mol

reactant: COC[OH+]CCC(C)=O
product: C=CC(C)=[OH+].COCO
reaction energy: 7.9 ± 0.4 kcal/mol

reactant: COC[OH+]CCC(C)=O
product: C=C(O)CC[OH+]COC
reaction energy: 15.0 ± 0.4 kcal/mol

reactant: COC[OH+]CCC(C)=O
product: C=O.C[OH+]CCC(C)=O
reaction energy: 11.9 ± 0.4 kcal/mol

reactant: CC(=O)/C=N/C(C=O)C(C)C
product: C=CC.CC(=O)C/N=C/C=O
reaction energy: 27.3 ± 0.8 kcal/mol

reactant: CC(=O)/C=N/C(C=O)C(C)C
product: CC(=O)C1N=C(C(C)C)CO1
reaction energy: -7.4 ± 0.8 kcal/mol

reactant: CC(=O)/C=N/C(C=O)C(C)C
product: C=CC.CC(=O)C/N=C\C=O
reaction energy: 31.6 ± 0.8 kcal/mol

reactant: CC(=O)/C=N/C(C=O)C(C)C
product: CC(O)=C=NC(C=O)C(C)C
reaction energy: 24.2 ± 0.8 kcal/mol

reactant: CC(=O)/C=N/C(C=O)C(C)C
product: C=C(O)/C=N/C(C=O)C(C)C
reaction energy: 10.7 ± 0.8 kcal/mol

reactant: C=CCN(CSC)C(=O)C=C
product: C=CCO/C(C=C)=N/CSC
reaction energy: 17.5 ± 0.8 kcal/mol

reactant: C=CCN(CSC)C(=O)C=C
product: C=CC.C=CC(=O)/N=C/SC
reaction energy: 15.7 ± 0.8 kcal/mol

reactant: C=CCN(CSC)C(=O)C=C
product: CSCN1CC2CCC=C1O2
reaction energy: 28.9 ± 0.8 kcal/mol

reactant: C=CCN(CSC)C(=O)C=C
product: C=C=C1OC(C)CN1CSC
reaction energy: 26.0 ± 0.8 kcal/mol

reactant: CC1=NCCOC1F
product: CC1=COCC=N1.F
reaction energy: 16.8 ± 0.6 kcal/mol

reactant: CC1=NCCOC1F
product: C=N/C(C)=C/F.C=O
reaction energy: 43.1 ± 0.6 kcal/mol

reactant: CC1=NCCOC1F
product: C=C1NCCOC1F
reaction energy: 6.4 ± 0.6 kcal/mol

reactant: CC1=NCCOC1F
product: C=C/N=C(/C)C(O)F
reaction energy: 12.2 ± 0.6 kcal/mol

reactant: CC1=NCCOC1F
product: C/C(C=O)=N/CCF
reaction energy: 12.2 ± 0.6 kcal/mol

reactant: CC1=NCCOC1F
product: CC1=N[C@@H](C)O[C@H]1F
reaction energy: -10.2 ± 0.6 kcal/mol

reactant: CC1=NCCOC1F
product: CC/N=C(/C)C(=O)F
reaction energy: -6.2 ± 0.6 kcal/mol

reactant: C=CC1=C(CC)CNO1
product: C=CC(=O)C1(CC)CN1
reaction energy: -23.3 ± 0.6 kcal/mol

reactant: C=CC1=C(CC)CNO1
product: C/C=C1/CNO/C1=C/C
reaction energy: 3.2 ± 0.6 kcal/mol

reactant: C=CC1=C(CC)CNO1
product: CCC12CC=C1ONC2
reaction energy: 24.6 ± 0.6 kcal/mol

reactant: C=CC1=C(CC)CNO1
product: C=C1CNO/C1=C/CC
reaction energy: 3.5 ± 0.6 kcal/mol

reactant: C=CC1=C(CC)CNO1
product: C=C/C(=C\CC)ON=C
reaction energy: 10.4 ± 0.6 kcal/mol

reactant: CSNC1=C(C)CN1
product: C=C(C)C(=N)NSC
reaction energy: -26.1 ± 0.6 kcal/mol

reactant: CSNC1=C(C)CN1
product: C=S.CC1CNC1=N
reaction energy: 1.4 ± 0.6 kcal/mol

reactant: CSNC1=C(C)CN1
product: CS[N-]C1=C(C)C[NH2+]1
reaction energy: 25.8 ± 0.6 kcal/mol